Computed reactant, transition state and product (electronic energies, gas phase; ±2 kJ/mol)

C1CC(C2CS2)C1.[F-] → FCC([S-])C1CCC1

Reactant (Å):
C 2.31 -0.65 -0.59
S 2.81 0.26 0.93
C 1.26 -0.59 0.45
C 0.07 0.26 0.15
C -1.16 -0.42 -0.50
C -2.05 0.54 0.33
C -0.85 0.74 1.30
H 2.08 -0.04 -1.48
H 2.84 -1.59 -0.70
H 1.07 -1.48 1.04
H 0.38 1.08 -0.51
H -1.19 -0.36 -1.58
H -1.27 -1.45 -0.15
H -2.98 0.16 0.75
H -2.25 1.45 -0.22
H -0.88 0.00 2.11
H -0.68 1.73 1.72
F 1.03 0.78 -2.61

Transition state (Å), 26 kJ/mol above it:
C 2.19 -0.65 -0.72
S 2.76 0.39 1.02
C 1.26 -0.44 0.36
C 0.07 0.44 0.09
C -1.17 -0.21 -0.55
C -2.04 0.69 0.35
C -0.82 0.87 1.27
H 2.28 0.09 -1.50
H 2.82 -1.52 -0.75
H 1.00 -1.34 0.91
H 0.39 1.31 -0.49
H -1.27 -0.16 -1.63
H -1.24 -1.26 -0.26
H -2.95 0.28 0.78
H -2.29 1.63 -0.15
H -0.80 0.11 2.05
H -0.63 1.84 1.72
F 1.01 -1.66 -2.09

Product (Å), at -62 kJ/mol:
C 1.97 -0.87 -0.98
S 2.58 0.47 1.25
C 1.32 -0.43 0.30
C 0.09 0.42 0.04
C -1.20 -0.20 -0.55
C -2.01 0.72 0.38
C -0.74 0.87 1.25
H 2.27 0.00 -1.57
H 2.84 -1.49 -0.78
H 1.00 -1.32 0.85
H 0.40 1.30 -0.54
H -1.36 -0.12 -1.63
H -1.29 -1.24 -0.26
H -2.91 0.32 0.85
H -2.27 1.66 -0.11
H -0.70 0.11 2.03
H -0.51 1.84 1.70
F 1.10 -1.63 -1.81

Bond lengths, start to saddle to product (Å; atoms in order): C1-S2 1.84, 2.10, 2.68; C1-F18 2.79, 2.07, 1.43